Computed activation energies (electronic energies, gas phase; closed-shell steps only; from a machine-learned potential)

**C#C[C@H](N)[C@@](C)(O)[C@H](O)CC**

| product | barrier (kJ/mol) | kind |
|---|---|---|
| CC[C@H]1OC=C[C@H](N)[C@@]1(C)O | 339 ± 3 |  |
| C#C[C@H](N)[C@@H](C)O.CCC=O | 352 ± 3 |  |

---

**C=C(C)OCC#CC**

| product | barrier (kJ/mol) | kind |
|---|---|---|
| C=C=C(C)CC(C)=O | 130 ± 1 | [3,3] sigmatropic shift |
| CC1=C=COC1(C)C | 334 ± 8 |  |
| C#CC.CC#CCO | 345 ± 1 |  |
| C=CC.CC#CC=O | 422 ± 2 | loss of propene |

---

**SCOC(Br)CBr**

| product | barrier (kJ/mol) | kind |
|---|---|---|
| Br.SCO/C=C\Br | 172 ± 2 | loss of hydrogen bromide |
| Br.SCO/C=C/Br | 192 ± 2 | loss of hydrogen bromide |
| C=S.OC(Br)CBr | 208 ± 2 |  |
| CC(Br)(Br)OCS | 309 ± 2 |  |
| SCOCC(Br)Br | 333 ± 2 |  |

---

**O[C@H](Cl)N[C@@]1(Cl)CO1**

| product | barrier (kJ/mol) | kind |
|---|---|---|
| Cl.O=CNC1(Cl)CO1 | 48 ± 2 | loss of hydrogen chloride |
| Cl.OC(Cl)/N=C1/CO1 | 109 ± 2 | loss of hydrogen chloride |
| OC/C(Cl)=N/C(O)Cl | 152 ± 2 |  |
| NC1(Cl)CO1.O=CCl | 183 ± 2 |  |